Calculated reaction energies (gas phase, no zero-point energy; products apart; from a machine-learned potential, ±0.6 kcal/mol)

From CC(O)([SiH3])NCC#N

| product | reaction energy (kcal/mol) |
|---|---|
| CC(=O)[SiH3].N#CCN | 9.9 |
| C/C([SiH3])=N/CC#N.O | 8.7 |
| CC(=[SiH2])NCC#N.O | 26.2 |
| CC1(O)NCC=N[SiH2]1 | -18.1 |

From C/[O+]=C(/C=C/F)OC(C)=O

| product | reaction energy (kcal/mol) |
|---|---|
| COC1=CC(F)[O+]=C(C)O1 | 5.5 |
| C/[O+]=C(/C)OC(=O)/C=C/F | -1.6 |